Addition, calculated barrier and reaction energy (gas phase, electronic energies; relative to separate molecules; closed-shell steps only; from a machine-learned potential)

(barrier, reaction energy; kcal/mol)
CN=C=N.c1cc[nH]c1 → C=NC(=N)C1CC=CN1: 46.0 ± 0.6, +3.0 ± 0.6
C=CC=C.O=C1C=C(CCO)C(=O)N1 → C=C[C@@H](C)[C@H]1C(=O)NC(=O)/C1=C\CO: 35.0 ± 1.0, -22.6 ± 1.0
C=C/C=C/OC.O=C1C=C(CF)C(=O)N1 → C=C[C@@H](COC)[C@@H]1C(=O)NC(=O)/C1=C/F: 33.2 ± 1.1, -20.3 ± 1.1
BO.N=C=NCN → BO/C(N)=N\CN: 32.5 ± 0.5, -16.2 ± 0.5
O=C1C=C(C2CCC2)C(=O)N1.O=CO → O=COC1(C2CCC2)CC(=O)NC1=O: 34.2 ± 1.0, -13.4 ± 1.0
C=CCN=C=N.CS → N=C=NCCCCS: 88.8 ± 0.6, -25.0 ± 0.6
N=C=NCc1ccco1.[N-]=[N+]=N → [N-]=[N+]=N/C(N)=N\Cc1ccco1: 20.5 ± 0.8, -20.7 ± 0.9
C=C(Br)C(N)F.N=CC/C=C\O → N=CCCC(O)C/C(Br)=C(/N)F: 45.9 ± 0.8, -18.4 ± 0.8
CC#CCN=C=N.O → CC#CCNC(=N)O: 39.9 ± 0.6, -23.5 ± 0.6
Cl.NC(=O)C1=CC(=O)NC1=O → N/C(O)=C1\C(=O)NC(=O)C1Cl: 8.8 ± 0.8, -6.1 ± 0.8
O=C1C=C(Br)C(=O)N1.c1cc[nH]c1 → O=C1NC(=O)[C@@H](n2cccc2)[C@@H]1Br: 53.2 ± 0.9, -17.0 ± 0.9
O=C1C=CC(=O)N1.[N-]=[N+]=N → [N-]=[N+]=NC1CC(=O)NC1=O: 28.4 ± 0.7, -17.9 ± 0.7
NCC(=O)C=S.NPSC1CN1 → NCC(=O)C([S-])[NH+]1CC1SPN: 6.7 ± 0.8, -9.1 ± 0.8
C=C1CN=C1P.Cn1[nH]cn[nH]o1 → Cn1[nH]c(CC2=C(P)NC2)n[nH]o1: 78.6 ± 1.0, -22.0 ± 0.9
C=CO.O=C(O)CC1=CC(=O)NC1=O → O=C(O)CC1=CC(OCCO)=NC1=O: 54.8 ± 1.0, +8.3 ± 1.0